Calculated start, saddle point and product (gas phase, no zero-point energy; machine-learned potential, ±0.5 kcal/mol)

N#CCC[NH3+] → [NH+]#CCCN ([1,5] hydrogen shift)

Start (Å)
C 0.389 0.737 0.073
N 1.023 -0.340 -0.766
C -0.718 0.140 0.940
C -1.565 -0.686 0.079
N -2.030 -1.348 -0.748
H 1.170 1.192 0.675
H -0.009 1.469 -0.623
H 0.298 -0.833 -1.300
H 1.701 0.047 -1.421
H 1.502 -1.035 -0.192
H -1.288 0.948 1.394
H -0.312 -0.472 1.746

Saddle point (Å), 35.4 kcal/mol above the start
C 0.526 0.672 0.113
N 0.979 -0.350 -0.818
C -0.734 0.273 1.021
C -1.426 -0.617 0.137
N -1.466 -1.324 -0.784
H 1.288 0.945 0.840
H 0.236 1.552 -0.452
H -0.558 -1.352 -1.352
H 1.387 0.078 -1.638
H 1.676 -0.961 -0.411
H -1.299 1.165 1.276
H -0.449 -0.263 1.924

Product (Å), 17.0 kcal/mol from the start
C 0.614 0.842 0.220
N 1.418 -0.142 -0.481
C -0.601 0.115 0.827
C -1.214 -0.689 -0.214
N -1.708 -1.296 -1.044
H 1.115 1.364 1.036
H 0.264 1.590 -0.488
H -2.108 -1.849 -1.781
H 1.976 0.291 -1.204
H 2.058 -0.615 0.143
H -1.359 0.787 1.232
H -0.294 -0.578 1.611

Changing bonds at start, saddle and product (Å; atoms numbered as listed): N2–H8 1.03, 1.91, 4.13; N5–H8 2.45, 1.07, 1.01


C/C(=C/C1CCN1)ON → C=C/C=C(/C)ON.C=N (retro-[2+2] cycloaddition)

Start (Å)
C 0.990 2.406 1.203
C 0.246 1.219 0.694
C 0.041 0.916 -0.588
C -0.697 -0.298 -1.044
C -0.218 -1.697 -0.597
C -0.468 -2.128 -2.051
N -0.419 -0.700 -2.447
O -0.382 0.405 1.622
N 0.428 0.221 2.797
H 1.322 3.008 0.361
H 1.851 2.110 1.795
H 0.346 3.013 1.841
H 0.423 1.581 -1.350
H -1.772 -0.202 -0.847
H -0.784 -2.191 0.185
H 0.842 -1.683 -0.348
H 0.278 -2.752 -2.537
H -1.455 -2.581 -2.172
H -1.129 -0.421 -3.113
H -0.235 0.354 3.552
H 0.638 -0.772 2.782

Saddle point (Å), 59.9 kcal/mol above the start
C 1.706 1.902 0.829
C 0.532 0.999 0.642
C -0.057 0.745 -0.527
C -1.249 -0.149 -0.762
C -1.341 -1.423 0.028
C -0.168 -1.405 -2.383
N -1.238 -0.580 -2.159
O -0.046 0.487 1.784
N 0.957 -0.108 2.633
H 1.980 2.352 -0.122
H 2.558 1.352 1.222
H 1.465 2.691 1.541
H 0.301 1.281 -1.396
H -2.150 0.461 -0.605
H -1.727 -2.278 -0.507
H -1.554 -1.376 1.088
H 0.781 -1.095 -1.977
H -0.203 -2.080 -3.224
H -2.125 -0.975 -2.437
H 0.621 0.117 3.562
H 0.801 -1.107 2.510

Product (Å), 9.6 kcal/mol from the start
C 1.521 1.041 0.491
C 0.156 0.499 0.748
C -0.923 0.829 0.013
C -2.300 0.378 0.156
C -2.824 -0.461 1.065
C 1.288 -0.845 -3.426
N 0.352 -0.088 -3.017
O -0.028 -0.378 1.789
N 1.180 -0.670 2.506
H 1.474 1.704 -0.368
H 2.234 0.244 0.288
H 1.898 1.591 1.351
H -0.733 1.527 -0.790
H -2.976 0.792 -0.582
H -2.230 -0.920 1.838
H -3.878 -0.693 1.031
H 1.692 -0.686 -4.422
H 1.723 -1.654 -2.840
H 0.069 -0.344 -2.072
H 0.963 -0.373 3.452
H 1.183 -1.685 2.529

Bond lengths, start to saddle to product (Å; atoms in order): C4–N7 1.49, 1.46, 4.16; C5–C6 1.54, 2.68, 6.10